Calculated reactions (gas phase, no zero-point energy; relative to separate molecules; closed-shell steps only)

Start: COC1(C)NCCS1
  CO/C(C)=N\CCS   barrier 35.8 ± 0.6 kcal/mol
  CO/C(C)=N/CCS   barrier 38.7 ± 0.6 kcal/mol
  C=C(NCCS)OC   barrier 44.7 ± 0.6 kcal/mol
  CC1=NCCS1.CO   barrier 46.1 ± 0.6 kcal/mol  (loss of methanol)
  C=C1NCCS1.CO   barrier 53.0 ± 0.6 kcal/mol  (loss of methanol)
  C=C(OC)SCCN   barrier 72.6 ± 0.6 kcal/mol
  C=CNC(C)(S)OC   barrier 80.9 ± 0.6 kcal/mol
  C=NC(C)(OC)SC   barrier 98.8 ± 0.6 kcal/mol

Start: NC1NC1S[SH+][BH2-]C1=NC1
  N[C@@H]1[NH2+][C@H]1SS[BH2-]C1=NC1   barrier 0.8 ± 0.7 kcal/mol  ([1,4] hydrogen shift)

Start: C[SiH2]NC(C)(S)P(C)C
  C[SiH2][NH2+]C(C)([S-])P(C)C   barrier 32.8 ± 0.6 kcal/mol  ([1,3] hydrogen shift)
  C[SiH2]/N=C(\C)P(C)C.S   barrier 39.7 ± 0.6 kcal/mol  (loss of hydrogen sulfide)
  CPC.C[SiH2]NC(C)=S   barrier 62.7 ± 2.1 kcal/mol
  C[Si@@H]1CP(C)[C@](C)(S)N1.[H][H]   barrier 73.1 ± 0.6 kcal/mol  (loss of hydrogen)
  C.C[SiH2]NC(=S)P(C)C   barrier 79.8 ± 2.1 kcal/mol  (loss of methane)

Start: BrC1CC=CC1.C/N=C/C(O)S
  CN(/C=C(/O)S)[C@@H]1CC[C@H](Br)C1   barrier 44.3 ± 0.8 kcal/mol  (addition)

Start: CCNO/C(C)=C(/C)C(C)=S
  CC(=O)C(C)C(C)=S.CC=N   barrier 26.2 ± 0.8 kcal/mol

Start: C=NC(C)OC1=CSCCO1
  C/C=N\CC1SCCOC1=O   barrier 24.7 ± 0.8 kcal/mol  ([3,3] sigmatropic shift)
  C=CN=C.O=C1CSCCO1   barrier 37.4 ± 0.8 kcal/mol
  C=C.C=NC(C)OC(=O)C=S   barrier 41.3 ± 0.8 kcal/mol  (retro-[4+2] cycloaddition)
  C=CN=C.OC1=CSCCO1   barrier 54.9 ± 0.8 kcal/mol
  C=CSCC(=O)OC(C)N=C   barrier 63.7 ± 0.8 kcal/mol

Start: CCC(C)(N)SCBr
  C/C=C(/C)N.SCBr   barrier 38.2 ± 0.6 kcal/mol
  C=C(N)CC.SCBr   barrier 71.5 ± 0.6 kcal/mol
  C/C=C(\C)N.SCBr   barrier 74.0 ± 0.6 kcal/mol
  CC.CC(=N)SCBr   barrier 101.5 ± 0.6 kcal/mol  (loss of ethane)

Start: C/C=C(\N=O)C(C)(O)Br
  Br.C/C=C(\N=O)C(C)=O   barrier 30.1 ± 0.6 kcal/mol  (loss of hydrogen bromide)
  CC(=O)Br.CC=C=NO   barrier 42.7 ± 0.8 kcal/mol
  Br.CC1=C(N=O)C(C)O1   barrier 64.0 ± 0.6 kcal/mol  (loss of hydrogen bromide)
  C=C(Br)/C(=C/C)N=O.O   barrier 78.0 ± 0.6 kcal/mol  (loss of water)

Start: C[BH2-]N(C)C=[N+](C)C
  BN(C)C(C)N(C)C   barrier 44.7 ± 0.6 kcal/mol  ([1,3] shift of a group)
  C.CB/N=C/N(C)C   barrier 87.0 ± 0.6 kcal/mol  (loss of methane)
  B/N=C/N(C)C.CC   barrier 103.5 ± 0.6 kcal/mol  (loss of ethane)

Start: COC[C@@H](C)[C@@]1(C)CO1
  COC[C@@H](C)[C@H](C)C=O   barrier 56.5 ± 2.0 kcal/mol
  C=C(CO)C(C)COC   barrier 60.1 ± 0.4 kcal/mol
  COC/C(C)=C(/C)CO   barrier 61.4 ± 0.4 kcal/mol

Start: CCCNCC.NC(=O)[SiH2]O
  CCCN(CC)C(N)(O)[SiH2]O   barrier 44.5 ± 0.8 kcal/mol  (addition)
  CCCNCC[SiH](O)C(N)=O.[H][H]   barrier 67.6 ± 0.8 kcal/mol

Start: CC[C@@H]1C[C@@]1(CS)CN(C)Cl
  CC[C@@H]1C[C@]1(/C=N/C)CS.Cl   barrier 54.4 ± 2.1 kcal/mol  (loss of hydrogen chloride)
  C=NC[C@]1(CS)C[C@H]1CC.Cl   barrier 56.0 ± 2.1 kcal/mol  (loss of hydrogen chloride)
  C=C(CC)C(CS)CN(C)Cl   barrier 71.0 ± 0.8 kcal/mol
  C=S.CC[C@@H]1C[C@H]1CN(C)Cl   barrier 82.7 ± 0.8 kcal/mol